Loss of formaldehyde: 10 computed examples (electronic energies, gas phase; products apart; closed-shell steps only; ±0.6 kcal/mol)

reaction energy, barrier in kcal/mol
- CC(=C=C(C)[SiH](C)CS)CO → C=O.CC#C[C@@H](C)[Si@@H](C)CS: 22.9, 43.9
- CN=C=C(N)CCO → C=C(N)/C=N/C.C=O: 0.3, 30.7
- CC(=C=C(C)[SiH](C)CS)CO → C=O.CC=C=C(C)[SiH](C)CS: 20.8, 72.6
- CC#CC(CO)CSCC → C=O.CC=C=CCSCC: 20.6, 49.1
- C/C(=N\O)C(C)NCO → C/C(=N\O)C(C)N.C=O: 17.0, 42.7
- C=CC(C)(Cl)C(C)(C)C=O → C=CC(C)(Cl)C(=C)C.C=O: 29.6, 76.8
- C=CC(Cl)(CO)C(=C)C → C=CC(Cl)C(=C)C.C=O: 20.0, 95.8
- COC/C=C/CBr → C=CCCBr.C=O: 9.7, 50.3
- O=C=C(CO)N=O → C=O.O=C=C=NO: 33.5, 37.1
- COC(C)=C=CC(C)=N → C=O.CC#CCC(C)=N: 15.3, 53.9